Isomers, calculated energies in kcal/mol (gas phase, electronic energies; best shapes found; from a machine-learned potential, ±0.6 kcal/mol)

| isomer | energy |
|---|---|
| NC1C=C(C(F)F)OCC1 | 0 |
| NC(/C=C/C(F)F)CC=O | 6 |
| NC(/C=C\C(F)F)CC=O | 6 |
| N[C@@H]1[C@@H](CC=O)[C@@H]1C(F)F | 10 |
| C=COC(/C=C/N)C(F)F | 19 |

| isomer | energy |
|---|---|
| C/C(N)=N/C(N)C=C=N | 0 |
| C/C(N)=N/C(N)C#CN | 15 |
| CC(=N)N1/C(=C/N)C1N | 21 |
| C=C(N)NC(N)C#CN | 25 |
| C=C(N)N1/C(=C/N)C1N | 27 |
| C[C@@H](N)N1C(=C=N)[C@@H]1N | 40 |

| isomer | energy |
|---|---|
| CC/C=C/C=S | 0 |
| C/C=C/CC=S | 6 |
| CCC1C=CS1 | 6 |

| isomer | energy |
|---|---|
| CO[C@@H]1CCC[C@@]1(C)S | 0 |
| CCCC(OC)C(C)=S | 11 |
| C=C(S)C(CCC)OC | 14 |